Calculated reactions (gas phase, electronic energies; relative to separate molecules; from a machine-learned potential, ±9 kJ/mol)

Reactions of C=C1[C@H]2[C@@H](C)N12.CCCOC=N

| product | barrier (kJ/mol) |
|---|---|
| CCCO[C@H]1CC2=N[C@H](C)[C@H]2N1 | 145 |